Isomers by computed energy, kcal/mol (gas phase, no zero-point energy; best shapes found; ±0.5 kcal/mol)

C=C1BC(F)CSC1  0
BC1(F)CSCC1=C  11
BC(F)(C=S)C(=C)C  27

---

CCCC(=S)CC  0
CC/C=C(\S)CC  2
C/C=C(/S)CCC  3
CC/C=C(/S)CC  4
CCCC1(S)CC1  11